Easiest reactions found, calculated (electronic energies, gas phase; reactants and products apart; closed-shell steps only; machine-learned potential)

reaction, barrier, reaction energy (kJ/mol)
C/C=C(\C)C(ON)C(C)=O>>CC/C(C)=C/C(C)=O.N=O  199 ± 3  99 ± 3
CC#CC(=N)N.CCC(=N)CS>>CCC(=N)C(S)C(C)=C=C(N)N  197 ± 4  -46 ± 4
CC#CC(=N)N.CCC(=N)CS>>C/C=C(/SCC(=N)CC)C(=N)N  229 ± 9  -151 ± 4
CC#CC(=N)N.CCC(=N)CS>>CCC(=N)CS/C(C)=C\C(=N)N  241 ± 9  -143 ± 4
CC(O)OCC(C)(O)O>>CC(=O)COC(C)O.O  188 ± 2  43 ± 2
CC(O)OCC(C)(O)O>>CC(O)(O)CO.CC=O  198 ± 2  51 ± 2
CC(O)OCC(C)(O)O>>C=CO.CC(O)(O)CO  273 ± 2  90 ± 2
CC(O)OCC(C)(O)O>>C=COCC(C)(O)O.O  294 ± 2  92 ± 2
CC(O)OCC(C)(O)O>>C/C(O)=C\OC(C)O.O  323 ± 2  93 ± 2
CC(O)OCC(C)(O)O>>CC(=O)O.COC(C)O  367 ± 2  8 ± 2
CC(=C=C=CN)CC1COC1>>C=CCC(C)=C=C=CN.C=O  286 ± 3  39 ± 3
CC(=C=C=CN)CC1COC1>>CC(=C=C=CN)C[C-]1C[OH+]C1  371 ± 3  361 ± 3